[4+2] cycloaddition, calculated barrier (gas phase, no zero-point energy; relative to separate molecules; closed-shell steps only; machine-learned potential, ±0.8 kcal/mol)

barrier in kcal/mol
- C#CC(=S)C=S.NSC(O)=C=O → NSC1(O)SC(C=S)=C=CC1=O: 17.4
- C=C=c1ocnc1=C.C=CCCC=S → C=C1CC(CCC=S)Cc2ncoc21: 12.9
- C=CC(C)F.O=C=CC(=S)Cl → C[C@@H](F)[C@H]1CSC(Cl)=CC1=O: 18.2
- C=C=C/C=C/O.CC1=C(Cl)C1=S → C=C1C=C[C@@H](O)[C@]2(C)C(=S)[C@]12Cl: 10.4
- C=C(C)/N=C/Br.NNC(=O)Br → CC1=N[C@@H](Br)[C@@](Br)(NN)OC1: 42.0
- C#CC1=CC1.N#C/N=C/C=S → S=CC1N=C=NC=C1C1=CC1: 32.2
- C#CC1=CC1.N#C/N=C/C=S → S=CC1C=C(C2=CC2)N=C=N1: 28.1
- C=C=C/C=C/O.CC1=C(Cl)C1=S → C=C1C=C[C@@H](O)[C@]2(S1)C(C)=C2Cl: 20.4
- C=C(C)/N=C/Br.NNC(=O)Br → CC1=N[C@@H](Br)O[C@](Br)(NN)C1: 35.1
- C=CC(C)F.O=C=CC(=S)Cl → C[C@@H](F)[C@@H]1CSC(Cl)=CC1=O: 19.8